Computed reactions and barriers (electronic energies, gas phase; reactants and products apart; closed-shell steps only; from a machine-learned potential)

reactant: C(=[O:3])[O:4][OH:5].[SiH3][C:2]1=[CH:1]C1
product: C([OH:3])=[O:4].[SiH3][C@:2]12C[C@H:1]1[O:5]2
bonds: broken O4–O5, O5–H6; formed C1–O5, C2–O5, O3–H6
barrier: 69 ± 2 kJ/mol
reaction energy: -200 ± 2 kJ/mol

reactant: OO[CH:4]=[O:3].[SiH3][C:1]1=C[CH2:2]1
product: OO[CH:4]([C:1]1([SiH3])C=[CH:2]1)[OH:3]
bonds: broken C2–H5; formed C1–C4, H5–O3
barrier: 151 ± 2 kJ/mol
reaction energy: 4 ± 2 kJ/mol

reactant: OO[CH:4]=[O:3].[SiH3]C1=[CH:1][CH2:2]1
product: OO[C@@H:4]([C@@H:1]1C([SiH3])=[CH:2]1)[OH:3]
bonds: broken C2–H5; formed C1–C4, H5–O3
barrier: 154 ± 2 kJ/mol
reaction energy: -26 ± 2 kJ/mol

reactant: C1=C([SiH3:1])C1.OO[CH:3]=[O:2]
product: OO[CH2:3][O:2][SiH2:1]C1=CC1
bonds: broken Si1–H4; formed Si1–O2, H4–C3
barrier: 166 ± 2 kJ/mol
reaction energy: -135 ± 2 kJ/mol

reactant: C=CC1=C(C)[NH:1][N:2](C#N)S1
product: C=C[C-](/[S+]=[N:2]/C#N)C(C)=[NH:1]
bonds: broken N1–N2
barrier: 180 ± 9 kJ/mol
reaction energy: -8 ± 3 kJ/mol

reactant: C[C:2]1=C(C=[CH2:1])SN(C#N)N1
product: C[C:2]12NN(C#N)SC1=C[CH2:1]2
bonds: formed C1–C2
barrier: 216 ± 3 kJ/mol
reaction energy: 82 ± 3 kJ/mol

reactant: CN[CH:1](C)CS.Cl/[CH:2]=[CH:3]/C1CN1
product: CN[C@@:1](C)(CS)[C@@H:3]([C@@H]1CN1)[CH2:2]Cl
bonds: broken C1–H4; formed C1–C3, H4–C2
barrier: 349 ± 4 kJ/mol
reaction energy: -95 ± 4 kJ/mol

reactant: CC(=O)OC1(F)C[NH:1][CH2:2][O:3]1
product: CC(=O)OC(F)(C[N:1]=[CH2:2])[OH:3]
bonds: broken N1–H4, C2–O3; formed O3–H4
barrier: 176 ± 3 kJ/mol
reaction energy: 33 ± 3 kJ/mol

reactant: FC1(OC([CH3:1])=[O:2])CNCO1
product: FC1(OC(=[CH2:1])[OH:2])CNCO1
bonds: broken C1–H3; formed O2–H3
barrier: 329 ± 3 kJ/mol
reaction energy: 108 ± 3 kJ/mol

reactant: C[C:1](OC1(F)C[NH:3]CO1)=[O:2]
product: C[C@@:1]1([OH:2])O[C@@]2(F)C[N:3]1CO2
bonds: broken N3–H4; formed C1–N3, O2–H4
barrier: 344 ± 3 kJ/mol
reaction energy: 81 ± 3 kJ/mol